Computed barriers for different R in [R]C1=CC(=O)NC1=O with hydroxylamine (addition) (gas phase, electronic energies; relative to separate molecules; closed-shell steps only; lowest routes found; ±4 kJ/mol)

R = isopropyl: CC(C)C1=CC(=O)NC1=O.NO → CC(C)[C@H]1C(=O)NC(=O)[C@@H]1ON

barrier, kJ/mol
CC(C)C1=CC(=O)NC1=O.NO → CC(C)[C@H]1C(=O)NC(=O)[C@@H]1ON: 209
NO.O=C1C=C(C2CO2)C(=O)N1 → NO[C@H]1C(=O)NC(=O)[C@@H]1[C@H]1CO1: 194
CCC1=CC(=O)NC1=O.NO → CC[C@H]1C(=O)NC(=O)[C@@H]1ON: 211
NO.O=C1C=C(F)C(=O)N1 → NO[C@H]1C(=O)NC(=O)[C@@H]1F: 221
NO.O=C1C=C(C(=O)O)C(=O)N1 → NO[C@H]1C(=O)NC(=O)[C@@H]1C(=O)O: 175